Isomers by computed energy, eV (gas phase, electronic energies; best shapes found)

C=CC(N)(C#N)CC1CCC1 < C[C@@H]1N[C@@]1(C#N)CC1CCC1 < C=[C-]C([NH3+])(C#N)CC1CCC1
0.00, 0.22 ± 0.03, 2.98 ± 0.03

C=C(PO)C(C)(N)N=S < C/C(=P/O)C1(C)NN1S < C=C(PO)[C-](C)/[NH+]=N/S < C=C(PO)C1(C)NN1S < C=C(PO)[C-](C)/[NH+]=N\S < C=C(PO)C1(C)N[NH+]1[S-] < C=C1[PH](O)=[NH+]C1(C)[N-]S
0.00, 0.49 ± 0.09, 0.74 ± 0.09, 0.93 ± 0.09, 1.00 ± 0.09, 1.22 ± 0.09, 1.88 ± 0.09

C=NCOC(N)(Cl)C(C)(C)F < CN1COC(Cl)(C(C)(C)F)N1 < CN(CO)/N=C(\Cl)C(C)(C)F
0.00, 0.28 ± 0.03, 0.68 ± 0.03

NC(O)C(=O)F < NC(O)(F)C=O < O[C@@H]1N[C@]1(O)F
0.00, 0.24 ± 0.02, 1.36 ± 0.02